Calculated reactions, lowest barriers found (electronic energies, gas phase; reactants and products apart)

CO[C@@]1(OF)C[C@@H]1C
* COC(=O)CC(C)F, barrier 5.7 ± 0.6 kcal/mol; ΔE -113.5 ± 0.6 kcal/mol
* COC(=O)C(C)CF, barrier 7.4 ± 0.6 kcal/mol; ΔE -110.0 ± 0.6 kcal/mol

BrC1=NOCN1.CC(C)=C=C=S
* CC(C)=CC(=S)N1OCN=C1Br, barrier 22.2 ± 0.9 kcal/mol; ΔE -31.7 ± 0.8 kcal/mol
* CC(C)(C=C=S)N1OCN=C1Br, barrier 25.7 ± 0.8 kcal/mol; ΔE -23.4 ± 0.8 kcal/mol
* CC(C)(C#CS)N1CON=C1Br, barrier 32.0 ± 0.9 kcal/mol; ΔE -8.8 ± 0.8 kcal/mol
* CC(C)C#CSN1OCN=C1Br, barrier 34.0 ± 2.2 kcal/mol; ΔE -5.1 ± 0.8 kcal/mol
* CC(C)=C=CSN1OCN=C1Br, barrier 36.8 ± 0.8 kcal/mol; ΔE -7.8 ± 0.8 kcal/mol
* CC(C)C#CSN1CON=C1Br, barrier 50.7 ± 0.8 kcal/mol; ΔE -6.3 ± 0.8 kcal/mol

CCC(=C=O)C(F)=C(C)C
* CCC1=C(F)C(C)(C)C1=O, barrier 26.0 ± 0.7 kcal/mol; ΔE -2.9 ± 0.7 kcal/mol
* C=C.CC(C)=C(F)C#CO, barrier 70.7 ± 0.7 kcal/mol; ΔE 57.4 ± 0.7 kcal/mol

C=N[SiH](CC)C(=O)Br
* C=N[SiH](Br)CC.[C-]#[O+], barrier 11.2 ± 0.6 kcal/mol; ΔE -22.6 ± 0.6 kcal/mol
* Br.C=N[Si](=C=O)CC, barrier 41.9 ± 0.6 kcal/mol; ΔE 44.1 ± 0.6 kcal/mol
* C=N[Si](Br)(C=O)CC, barrier 58.0 ± 0.6 kcal/mol; ΔE -20.9 ± 0.6 kcal/mol

C=CCC(C)(O)COC
* C=CC.COCC(C)=O, barrier 45.6 ± 0.4 kcal/mol; ΔE 13.3 ± 0.4 kcal/mol
* COC[C@@]1(C)C[C@@H](C)O1, barrier 68.0 ± 0.4 kcal/mol; ΔE 5.0 ± 0.4 kcal/mol
* C=CC/C(C)=C\OC.O, barrier 74.3 ± 0.4 kcal/mol; ΔE 14.1 ± 0.4 kcal/mol
* C.C=CCC(=O)COC, barrier 94.0 ± 0.4 kcal/mol; ΔE 12.2 ± 0.4 kcal/mol
* C=CCC(C)=O.COC, barrier 95.7 ± 0.4 kcal/mol; ΔE 14.8 ± 0.4 kcal/mol

CC1=C(C(O)CO)C(Br)=CC1
* CC1=CCC(Br)=C1C(O)CO, barrier 34.6 ± 0.8 kcal/mol; ΔE 0.6 ± 0.8 kcal/mol
* C=O.CC1CC=C(Br)/C1=C/O, barrier 49.5 ± 0.8 kcal/mol; ΔE 20.7 ± 0.8 kcal/mol
* C=C1CC=C(Br)/C1=C/CO.O, barrier 66.2 ± 0.8 kcal/mol; ΔE 15.9 ± 0.8 kcal/mol
* CC1=C2[C@@H](O)CO[C@]2(Br)CC1, barrier 71.9 ± 0.8 kcal/mol; ΔE -8.6 ± 0.8 kcal/mol
* C=C1CCC(Br)=C1C(O)CO, barrier 77.7 ± 0.8 kcal/mol; ΔE 1.1 ± 0.8 kcal/mol
* C[C@@]12CC=C(Br)[C@H]1[C@H](O)CO2, barrier 83.8 ± 0.8 kcal/mol; ΔE 12.4 ± 0.8 kcal/mol
* C[C@@]12CCC(Br)=C1[C@H](CO)O2, barrier 88.9 ± 0.8 kcal/mol; ΔE 25.1 ± 0.8 kcal/mol

N#CC1=C[C@@H]2C[C@H]12
* N#CC1=CCC=C1, barrier 28.2 ± 2.1 kcal/mol; ΔE -46.3 ± 0.5 kcal/mol
* C=C1C=CC1C#N, barrier 60.2 ± 2.1 kcal/mol; ΔE -15.3 ± 0.5 kcal/mol
* C=C1C=C(C#N)C1, barrier 63.6 ± 2.1 kcal/mol; ΔE -18.5 ± 0.5 kcal/mol
* N#CC1=CC=CC1, barrier 72.8 ± 0.5 kcal/mol; ΔE -47.7 ± 0.5 kcal/mol
* C1=NCC2C=CC=12, barrier 76.6 ± 2.1 kcal/mol; ΔE 64.0 ± 2.1 kcal/mol

CO/C(CF)=C(\N)S
* C=C(OC)C(N)=S.F, barrier 24.3 ± 0.6 kcal/mol; ΔE -10.1 ± 0.6 kcal/mol
* CO/C(CF)=C(\[NH3+])[S-], barrier 33.4 ± 0.6 kcal/mol; ΔE 17.6 ± 0.6 kcal/mol
* COC(CF)C(N)=S, barrier 42.0 ± 0.6 kcal/mol; ΔE -16.9 ± 0.6 kcal/mol
* C=C(OC)C(=N)S.F, barrier 46.3 ± 0.6 kcal/mol; ΔE 1.9 ± 0.6 kcal/mol
* CO/C(=C/F)C(N)=S.[H][H], barrier 56.1 ± 0.6 kcal/mol; ΔE 23.8 ± 0.6 kcal/mol

CC1C=C1CCl.COC1=C2CC21
* CO[C@@]1([C@]2(CCl)C[C@H]2C)C2=C[C@@H]21, barrier 12.1 ± 0.9 kcal/mol; ΔE -45.3 ± 0.8 kcal/mol
* COC1=CC[C@@H]1[C@@H](Cl)C1=C[C@@H]1C, barrier 16.9 ± 0.8 kcal/mol; ΔE -74.4 ± 0.8 kcal/mol

C1=NCON=C1.CN1[C@H](O)[C@@H]1O
* CN1[C@H](O)[C@@H]1O[C@H]1C=NOCN1, barrier 36.2 ± 0.9 kcal/mol; ΔE -15.4 ± 0.8 kcal/mol
* CN1[C@H](O)[C@@H]1O[C@H]1C=NCON1, barrier 50.7 ± 0.9 kcal/mol; ΔE -6.9 ± 0.8 kcal/mol

CC#CSCN(C)NC
* C/[C-]=C1\SC[N+]1(C)NC, barrier 44.8 ± 0.7 kcal/mol; ΔE 43.9 ± 0.6 kcal/mol
* CC1[C]SCN(C)NC1, barrier 62.1 ± 0.6 kcal/mol; ΔE 16.0 ± 0.6 kcal/mol
* C=NCSC#CC.CN, barrier 76.2 ± 0.6 kcal/mol; ΔE -1.7 ± 0.6 kcal/mol

CCC1=CC=C(C)C1
* CCC1=CC(C)C=C1, barrier 31.2 ± 0.3 kcal/mol; ΔE 2.2 ± 0.3 kcal/mol
* CCC1C=CC(C)=C1, barrier 31.4 ± 0.3 kcal/mol; ΔE 2.2 ± 0.3 kcal/mol
* CC1C=CC2(CC2)C1, barrier 74.1 ± 0.3 kcal/mol; ΔE 14.3 ± 0.3 kcal/mol
* C=C1C=CC(CC)C1, barrier 77.9 ± 0.3 kcal/mol; ΔE 3.9 ± 0.3 kcal/mol